Loss of water, calculated reaction energy and barrier (electronic energies, gas phase; products apart; closed-shell steps only; from a machine-learned potential)

(reaction energy, barrier; kcal/mol)
- CCC(C)(Cl)OC(O)O → CCC(C)(Cl)OC=O.O: +3.3 ± 0.6, 45.1 ± 0.6
- COC(O)(NN)OC → COC(=NN)OC.O: +15.8 ± 0.6, 48.5 ± 0.6
- COC(C)CC(O)O → COC(C)CC=O.O: +13.9 ± 0.3, 43.7 ± 0.3
- C=CC1=CNCC1(C)O → C=CC1=C(C)CN=C1.O: +4.5 ± 0.6, 58.7 ± 0.6
- CN(C)C[SiH2]O → CN1C[SiH2]C1.O: +48.4 ± 0.4, 84.0 ± 0.4
- CN/C=C\C(O)O → CN/C=C\C=O.O: -1.8 ± 0.5, 39.0 ± 0.5
- C/C(O)=C(\C)CCO → C=C/C(C)=C(/C)O.O: +11.1 ± 0.3, 74.3 ± 0.3
- C=C=C(OCC)C(=S)C(=N)O → C=C=C(OCC)C(=S)C#N.O: +10.4 ± 0.8, 68.0 ± 0.8
- O=C1[C@@H](Cl)C(O)=C[C@@H]1O → O.O=C1C=CC(O)=C1Cl: +8.7 ± 0.7, 56.7 ± 0.6
- CNC(C)(O)NOC → CN/C(C)=N\OC.O: -0.3 ± 0.6, 39.7 ± 0.6